Easiest reactions found, calculated (electronic energies, gas phase; relative to separate molecules; products apart, ions in contact; closed-shell steps only; from a machine-learned potential)

reaction, barrier, reaction energy (kcal/mol)
CC1=CC[C@@H](F)[C@@H](C(=N)Cl)O1>>CC1=CC[C@@H](F)[C@@H](C#N)O1.Cl,43.9 ± 0.8,6.1 ± 0.8
CC1=CC[C@@H](F)[C@@H](C(=N)Cl)O1>>C=C1O[C@H]2[C@H](F)C[C@@H]1[C@]2(N)Cl,52.8 ± 0.8,1.3 ± 0.8
CC1=CC[C@@H](F)[C@@H](C(=N)Cl)O1>>CC1=CCC(F)C(=C=N)O1.Cl,54.9 ± 0.8,34.4 ± 0.8
CC1=CC[C@@H](F)[C@@H](C(=N)Cl)O1>>C[C@]12C=C[C@@H](F)[C@H](O1)[C@H](Cl)N2,55.3 ± 0.9,-1.6 ± 0.8
CC1=CC[C@@H](F)[C@@H](C(=N)Cl)O1>>C=CC(C)=O.N=C(Cl)/C=C\F,56.0 ± 0.8,29.1 ± 0.8
CC1=CC[C@@H](F)[C@@H](C(=N)Cl)O1>>CC1=CC=CC(C(=N)Cl)O1.F,64.6 ± 0.8,11.1 ± 0.8
O=C1O[C@@H]2C=C(Br)[C@H]12>>O=C=C/C(Br)=C\C=O,36.5 ± 0.6,-8.7 ± 0.6
O=C1O[C@@H]2C=C(Br)[C@H]12>>BrC1=CC=C1.O=C=O,38.7 ± 0.6,17.9 ± 0.6
O=C1O[C@@H]2C=C(Br)[C@H]12>>O=c1cc(Br)cco1,39.0 ± 2.1,-38.8 ± 0.6
O=C1O[C@@H]2C=C(Br)[C@H]12>>O=C1O[C@@]2(Br)C=C[C@@H]12,41.2 ± 0.6,1.3 ± 0.6
O=C1O[C@@H]2C=C(Br)[C@H]12>>O=C(O)C1=C(Br)C=C1,77.3 ± 0.6,18.9 ± 0.6
C[C@@H]1NO[C@@H](C)[C@H]2[C@@H]1C[C@H]2Cl>>C=C[C@H]1[C@@H]([C@H](C)NO)C[C@H]1Cl,72.2 ± 0.8,18.0 ± 0.8
C[C@@H]1NO[C@@H](C)[C@H]2[C@@H]1C[C@H]2Cl>>C[C@H]1CC/C(Cl)=C/[C@H](C)ON1,130.2 ± 2.1,20.5 ± 0.8
C/C=C(CC)\C(O)=C\SC>>C=C/C(CC)=C(/O)CSC,40.0 ± 0.7,4.4 ± 0.7
C/C=C(CC)\C(O)=C\SC>>CCC(CC)=C([O-])/C=[S+]/C,53.5 ± 0.7,28.9 ± 2.1
C/C=C(CC)\C(O)=C\SC>>C.C/C=C(/CC)C(=O)C=S,62.0 ± 0.7,17.7 ± 0.7
CC(C)OF.CC1=CC(N)N1>>CC(C)[O-].CC1=[NH+][C@@H](N)[C@@H]1F,11.8 ± 0.8,-10.0 ± 2.1
C=C1CCC(C)C(CC)=N1>>CCC1=C(C)CCC(C)=N1,60.7 ± 0.7,-2.9 ± 0.7
C=C1CCC(C)C(CC)=N1>>CC1=NC2(CC2)C(C)CC1,90.0 ± 0.7,7.4 ± 0.7
CCC(C)(O)NOC>>CC/C(C)=N\OC.O,55.0 ± 0.6,4.4 ± 0.6
CCC(C)(O)NOC>>CC/C(C)=N/OC.O,56.4 ± 0.6,4.2 ± 0.6
CCC(C)(O)NOC>>CCC(C)=O.CON,71.9 ± 0.6,13.9 ± 0.6
CCC(C)(O)NOC>>C=C(CC)NOC.O,74.8 ± 0.6,19.4 ± 0.6
CCC(C)(O)NOC>>C.CCC(=O)NOC,84.2 ± 0.6,3.5 ± 0.6
C[C@@]1(CF)[BH2-][C@@H]1C=[NH2+]>>BF.C=C(C)/C=C/N,23.1 ± 0.6,-19.4 ± 0.6
C[C@@]1(CF)[BH2-][C@@H]1C=[NH2+]>>C[C@@]1(CF)B[C@H]1CN,29.6 ± 0.6,22.9 ± 0.6
C[C@@]1(CF)[BH2-][C@@H]1C=[NH2+]>>[BH3-]C(F)/C(C)=C/C=[NH2+],30.4 ± 0.6,23.5 ± 0.6
C[C@@]1(CF)[BH2-][C@@H]1C=[NH2+]>>BC(C)(CF)CC=N,67.9 ± 0.6,9.1 ± 0.6
C[C@@]1(CF)[BH2-][C@@H]1C=[NH2+]>>BC(C)(F)C/C=C/N,78.8 ± 0.6,6.5 ± 0.6
C[C@@H](Cl)O[C@]1(CN)CN(C)O1>>C=NC.CC(Cl)OC(=O)CN,41.1 ± 2.1,-35.6 ± 0.8
C=C=C1CN[SiH2]C[C@@H](O)[C@@H]1C>>C=N[SiH2]C[C@@H](O)[C@H](C)C#CC,62.8 ± 0.8,16.5 ± 0.8
C=C=C1CN[SiH2]C[C@@H](O)[C@@H]1C>>C=C=C(CN[SiH2]C)C(C)C=O,84.8 ± 0.8,6.3 ± 0.8
C=C=C1CN[SiH2]C[C@@H](O)[C@@H]1C>>C=C=C(CC)CN[SiH2]CC=O,92.0 ± 0.8,7.2 ± 0.8
C=C=C1CN[SiH2]C[C@@H](O)[C@@H]1C>>C=C=C[C@@H](C)[C@H](O)C[SiH2]N=C,109.0 ± 0.8,21.2 ± 0.8
C=CSC(C)(F)SC>>C=CSC(=C)SC.F,49.5 ± 0.6,13.4 ± 0.6
C=CSC(C)(F)SC>>C=C(F)SC.CC=S,51.8 ± 0.6,22.9 ± 0.6
C=CSC(C)(F)SC>>C/[S+]=C(/C)F.C=C[S-],66.6 ± 2.1,63.3 ± 2.1
C=CSC(C)(F)SC>>C=C/[S+]=C(\C)F.C[S-],72.0 ± 2.1,71.4 ± 2.1
C=CSC(C)(F)SC>>C[C@@H]1CS[C@](C)(F)S1,92.0 ± 0.6,-23.3 ± 0.6
C#COC#CO.CCSC1CC1>>CC(C[C]OC#CO)SC1CC1,49.2 ± 2.2,-0.4 ± 0.8
C#COC#CO.CCSC1CC1>>CCS[C@@H]1C[C@H]1C[C]OC#CO,58.1 ± 0.8,-2.7 ± 0.8
C#COC#CO.CCSC1CC1>>C=C(OC#CO)[C@@H]1C[C@H]1SCC,64.5 ± 0.8,-57.6 ± 0.8